Isomers, calculated energies in kcal/mol (electronic energies, gas phase; best shapes found)

| isomer | energy |
|---|---|
| CC/C(O)=C\C(=O)Br | 0.0 |
| C[C@@H]1C=C[C@](O)(Br)O1 | 8.0 ± 0.6 |
| C=CC(O)CC(=O)Br | 11.5 ± 0.6 |
| C[C@@H]1[C@@H](O)[C@H]1C(=O)Br | 14.1 ± 0.6 |
| C[C@H]1OC(Br)=C[C@@H]1O | 17.0 ± 0.6 |
| C=CC(O)/C=C(\O)Br | 28.6 ± 0.6 |
| C=C(Br)OC(C)C=O | 29.0 ± 0.6 |

| isomer | energy |
|---|---|
| N=C1C=CSC1 | 0.0 |
| C[C@H]1S[C@H]1C#N | 4.3 ± 0.4 |
| CS/C=C\C#N | 5.8 ± 0.4 |
| CSC=C=C=N | 43.4 ± 0.4 |
| CS[C]CC#N | 49.8 ± 0.4 |

| isomer | energy |
|---|---|
| CC(=O)NC(F)c1ccccc1 | 0.0 |
| C/C(O)=N\C(F)c1ccccc1 | 13.6 ± 0.8 |
| CC1=N[C@H](F)[C@H]2C=CC=C[C@@H]2O1 | 36.1 ± 0.8 |
| CC(=O)N1[C@H](F)[C@@]12C=CC=CC2 | 51.3 ± 0.8 |

| isomer | energy |
|---|---|
| COCN([SiH3])CC(N)=O | 0.0 |
| COC(=N)CN([SiH3])CO | 12.6 ± 0.6 |
| COC1(N)CN([SiH3])CO1 | 13.2 ± 0.6 |
| COC(=N)OCN(C)[SiH3] | 15.5 ± 0.6 |

| isomer | energy |
|---|---|
| O=NC1=NCC(=O)O1 | 0.0 |
| O=NC1=NC(=O)CO1 | 7.0 ± 2.1 |
| O=C1CN=C([O-])[N+]1=O | 23.6 ± 2.1 |
| O=NC(=O)N1CC1=O | 34.1 ± 2.1 |

| isomer | energy |
|---|---|
| C[C@H]1[C@@H]2CC=C[C@]12N | 0.0 |
| C[C@H]1C=C[C@@]2(N)C[C@@H]12 | 0.5 ± 0.6 |
| C[C@H]1[C@@H]2C=C(N)[C@H]1C2 | 15.8 ± 0.6 |
| C[C@@H]1CC[C@H]1C=C=N | 16.3 ± 0.6 |